Computed reactions, easiest found (gas phase, electronic energies; reactants and products apart; closed-shell steps only)

From N[C@H]1C(F)=CCO[C@H]1N
→ N=CC(N)/C(F)=C\CO: barrier 61.0 ± 0.6 kcal/mol, ΔE +15.5 ± 0.6 kcal/mol


From C#CC1C=C1[C]O
→ C#C/C=C(/O)C#C: barrier 23.2 ± 0.4 kcal/mol, ΔE -63.5 ± 0.3 kcal/mol
→ C#CCC=C=C=O: barrier 31.6 ± 0.3 kcal/mol, ΔE -66.6 ± 0.3 kcal/mol
→ C#CC1C=C1C=O: barrier 35.7 ± 0.3 kcal/mol, ΔE -47.8 ± 0.3 kcal/mol


From CS[C@H]1OC[C@@H]1C
→ C/C=C/SC.C=O: barrier 54.3 ± 0.5 kcal/mol, ΔE +11.1 ± 0.5 kcal/mol
→ C=CC.CSC=O: barrier 63.0 ± 0.5 kcal/mol, ΔE -1.5 ± 0.5 kcal/mol
→ CS/C=C(\C)CO: barrier 86.8 ± 0.5 kcal/mol, ΔE -9.2 ± 0.5 kcal/mol


From C=NC(N)O.CCCCC=O
→ CCC/C=C\OCNC(N)O: barrier 34.9 ± 0.8 kcal/mol, ΔE -5.7 ± 0.8 kcal/mol